Calculated reaction path (electronic energies, gas phase; ±0.02 eV)

O=C1OCCC1NO → O=C1OCCC1[NH2+][O-] ([1,2] hydrogen shift)

15
reactant, positions in Å
O -1.878 -1.351 -0.720
C -1.238 -0.467 -0.234
O -1.657 0.815 -0.175
C -0.692 1.617 0.534
C 0.623 0.848 0.466
C 0.139 -0.588 0.419
N 1.017 -1.527 -0.251
O 1.112 -1.109 -1.626
H -1.043 1.737 1.559
H -0.661 2.587 0.050
H 1.143 1.077 -0.462
H 1.274 1.061 1.308
H -0.018 -0.986 1.425
H 0.504 -2.403 -0.317
H 2.060 -1.073 -1.767

15
transition state, 2.18 eV above the reactant
O -1.928 -1.528 -0.320
C -1.260 -0.590 0.001
O -1.703 0.671 0.053
C -0.645 1.599 0.350
C 0.636 0.787 0.608
C 0.206 -0.658 0.430
N 0.930 -1.370 -0.605
O 0.902 -0.570 -1.898
H -0.960 2.173 1.216
H -0.547 2.258 -0.507
H 1.394 1.041 -0.125
H 1.022 0.967 1.607
H 0.266 -1.244 1.347
H 0.523 -2.275 -0.810
H 1.847 -1.019 -1.142

15
product, 0.86 eV relative to the reactant
O -1.898 -1.636 0.006
C -1.231 -0.657 0.180
O -1.702 0.590 0.235
C -0.618 1.545 0.214
C 0.624 0.789 0.689
C 0.281 -0.656 0.392
N 0.866 -1.118 -0.894
O 0.654 -0.213 -1.890
H -0.908 2.361 0.869
H -0.500 1.885 -0.809
H 1.509 1.116 0.152
H 0.770 0.915 1.759
H 0.543 -1.366 1.176
H 0.427 -2.020 -1.114
H 1.868 -1.294 -0.759

Bond lengths, start to saddle to product (Å; atoms in order): O8–H15 0.96, 1.29, 1.98; N7–H15 1.89, 1.12, 1.03